Calculated relative energies of isomers, kJ/mol (gas phase, electronic energies; best shapes found; ±2 kJ/mol)

CC1CCNC1=C=O < CC1CC=[NH+]/C1=C/[O-] < C=NC(=C=O)C(C)C < C=CC(C)C(N)=C=O
0, 21, 34, 42